[R]C=CCCl with methyl vinyl ether (addition): calculated barriers for 5 substituents R (electronic energies, gas phase; relative to separate molecules; lowest routes found; ±3 kJ/mol)

R = methylthio: C=COC.CS/C=C/CCl → COCCC(/C=C/Cl)SC

| R | barrier (kJ/mol) | reaction energy (kJ/mol) |
|---|---|---|
| H | 158 | -90 |
| fluoromethyl | 161 | -82 |
| methylthio | 166 | -83 |
| trimethylsilyl | 167 | -78 |
| silyl | 180 | -74 |